Calculated reaction path (electronic energies, gas phase; ±3 kJ/mol)

CN1OC(Cl)=C(S)CS1 → C/N=[S+]/C/C(S)=C(\[O-])Cl (ring opening)

Reactant (Å):
C 0.38 -2.12 -1.44
N 0.30 -0.80 -0.81
O -0.94 -0.88 -0.04
C -1.19 0.30 0.59
Cl -2.84 0.36 1.03
C -0.31 1.27 0.85
S -0.71 2.81 1.61
C 1.16 1.15 0.54
S 1.61 -0.56 0.28
H 1.28 -2.12 -2.06
H 0.44 -2.92 -0.70
H -0.50 -2.25 -2.06
H -2.02 2.80 1.35
H 1.75 1.50 1.40
H 1.43 1.75 -0.33

Transition state (Å), 32 kJ/mol above it:
C 0.35 -2.24 -1.07
N 0.59 -0.79 -1.03
O -0.95 -0.21 -0.88
C -1.20 0.57 0.15
Cl -2.76 0.28 0.87
C -0.32 1.45 0.67
S -0.53 2.40 2.13
C 1.07 1.39 0.14
S 1.51 -0.36 0.32
H 1.29 -2.71 -1.35
H -0.01 -2.64 -0.13
H -0.38 -2.41 -1.86
H -1.72 1.91 2.48
H 1.77 2.00 0.71
H 1.15 1.63 -0.92

Product (Å), at -49 kJ/mol:
C 0.71 -2.37 -0.85
N 1.13 -0.97 -0.95
O -1.39 0.45 -1.26
C -1.49 0.83 -0.12
Cl -3.02 0.59 0.77
C -0.42 1.43 0.64
S -0.50 2.10 2.24
C 0.88 1.53 -0.05
S 1.19 -0.20 0.41
H 1.45 -2.99 -1.34
H 0.58 -2.72 0.18
H -0.24 -2.48 -1.38
H -1.46 1.29 2.72
H 1.59 2.21 0.39
H 0.83 1.58 -1.14

Bond lengths, start to saddle to product (Å; atoms in order): N2–O3 1.46, 1.66, 2.91